Computed activation energies (electronic energies, gas phase; from a machine-learned potential)

From C=CC/N=C/CN
1. CC1CN1/C=C\N; activation energy 2.22 ± 0.02 eV
2. NC[C@@H]1C[C@H]2CN12; activation energy 2.72 ± 0.09 eV
3. NC/C=N/C1CC1; activation energy 2.92 ± 0.09 eV
4. C#C.C=NCCN; activation energy 3.12 ± 0.02 eV